Calculated start, saddle point and product (electronic energies, gas phase; machine-learned potential, ±2 kJ/mol)

C/C=C(F)\C(Cl)=N/Cl → C=C/C(F)=C(/Cl)NCl ([1,5] hydrogen shift)

Reactant (Å):
C -0.032 0.002 1.564
C 0.783 0.588 0.460
C 0.657 0.279 -0.823
F 1.465 0.824 -1.750
C -0.271 -0.706 -1.410
Cl 0.505 -2.020 -2.215
N -1.545 -0.741 -1.428
Cl -2.322 0.611 -0.706
H -0.648 -0.826 1.223
H 0.623 -0.358 2.357
H -0.690 0.756 1.994
H 1.549 1.311 0.708

Transition state (Å), 191 kJ/mol above it:
C -0.255 -0.344 1.425
C -0.116 0.890 0.768
C -0.058 1.010 -0.620
F 0.120 2.230 -1.132
C 0.280 -0.101 -1.374
Cl 1.355 0.116 -2.701
N 0.135 -1.362 -0.902
Cl -1.552 -1.830 -0.836
H 0.275 -1.118 0.423
H 0.111 -0.383 2.444
H -1.166 -0.918 1.268
H 0.197 1.776 1.306

Product (Å), at +38 kJ/mol:
C -0.761 0.137 1.605
C 0.128 0.897 0.957
C 0.335 0.899 -0.488
F 0.594 2.118 -0.982
C 0.364 -0.153 -1.322
Cl 0.541 0.061 -3.012
N 0.368 -1.482 -0.886
Cl -1.172 -2.274 -1.186
H 0.467 -1.500 0.124
H -0.848 0.195 2.679
H -1.424 -0.539 1.081
H 0.739 1.608 1.499

Bond lengths, start to saddle to product (Å; atoms in order): C1-H9 1.09, 1.37, 2.53; N7-H9 2.80, 1.35, 1.01